Calculated reaction energies (gas phase, electronic energies; reactants and products apart; closed-shell steps only)

reaction, reaction energy (kcal/mol)
C=CONCF.OC=C=C=CO -> O[C@@H]1C#C[C@@H](O)[C@@H](ONCF)C1 | -13.2 ± 0.9
C=CONCF.OC=C=C=CO -> C=CONC(F)C(=C=CO)CO | -28.3 ± 0.8
CCCCC=N.CCCSC=N -> CCCCCN.CCCSC#N | -7.5 ± 0.8
CCCCC=N.CCCSC=N -> CCCC.CCCS/C=N/C=N | -2.9 ± 0.8
C=C1CC/C(=C(\O)Cl)P(C)C1 -> C=C1CC/C(=P\C)C(O)(Cl)C1 | 2.5 ± 0.8
C=C1CC/C(=C(\O)Cl)P(C)C1 -> C=C1CC/C(=P/C)C(O)(Cl)C1 | 8.5 ± 0.8
NCC1NC1=O.SC[Si]1(Cl)CO1 -> NC[C@@H](N)C(=O)SC[Si@@]1(Cl)CO1 | -45.9 ± 0.8
CC(Cl)=C=O.CCc1nsoso1 -> CCC12OS(=O)N1SC(=O)C2(C)Cl | -52.0 ± 0.9
CC(Cl)=C=O.CCc1nsoso1 -> CCC12OSOSN1/C(=C(\C)Cl)O2 | -8.3 ± 0.9
CC(Cl)=C=O.CCc1nsoso1 -> C/C=C1/OSOSN1C(=O)C(C)Cl | -22.9 ± 0.9
CC(Cl)=C=O.CCc1nsoso1 -> C[C@@H](c1nsoso1)[C@@](C)(Cl)[C]O | 16.7 ± 0.9
C/C=C/N/C(=C\SC)CF -> C.C/C=C/N=C(/C=S)CF | 16.9 ± 0.7
C/C=C/N/C(=C\SC)CF -> C/C=C/[N-]C(/C=[S+]/C)CF | 55.1 ± 2.1
C=C[C@@](O)(CC)[C@@H](C)F -> C/C=C(\O)CC.C=CF | 23.7 ± 0.6
C=C[C@@](O)(CC)[C@@H](C)F -> C=C.CCC(=O)C(C)F | 13.3 ± 0.6
C=C[C@@](O)(CC)[C@@H](C)F -> C=CC(=O)C(C)F.CC | 12.0 ± 0.6
C=C[C@@](O)(CC)[C@@H](C)F -> CC(F)C1(O)CCCC1 | -17.4 ± 0.6
ONC1=C(F)OC(F)C1 -> N=C1C[C@@H](F)O[C@@]1(O)F | -55.8 ± 0.6
ONC1=C(F)OC(F)C1 -> [O-]/[NH+]=C1/C[C@@H](F)O[C@@H]1F | -5.5 ± 0.6
ONC1=C(F)OC(F)C1 -> O=C(F)[C@@]1(NO)C[C@H]1F | -2.2 ± 0.6
ONC1=C(F)OC(F)C1 -> O=C(F)[C@@]1(NO)C[C@@H]1F | -2.0 ± 0.6
ONC1=C(F)OC(F)C1 -> F.ONc1ccoc1F | 6.7 ± 0.6
CCCC1CS1 -> CCC/C=C/S | 3.8 ± 0.4
CCCC1CS1 -> CC/C=C/CS | 3.4 ± 0.4
CCCC1CS1 -> C=C(S)CCC | 2.1 ± 0.4
CCCC1CS1 -> SCC1CCC1 | 8.3 ± 0.4
C=C(OC(N)=O)OC(=O)Cl -> C=C=O.NC(=O)OC(=O)Cl | 10.9 ± 0.7
C=C(OC(N)=O)OC(=O)Cl -> CC(=O)OC(=O)Cl.N=C=O | -4.0 ± 0.7
C=C(OC(N)=O)OC(=O)Cl -> C=C(O)OC(=O)Cl.N=C=O | 16.8 ± 0.7
C=C(OC(N)=O)OC(=O)Cl -> NC(=O)OC(=O)CC(=O)Cl | -21.8 ± 0.7
C=C(OC(N)=O)OC(=O)Cl -> C=C(OC(=N)O)OC(=O)Cl | 18.7 ± 0.7
CC/C(C)=C/C(C)[SiH3] -> C=C(/C=C/C)CC.[SiH4] | 26.0 ± 0.6
CC/C(C)=C/C(C)[SiH3] -> C.C=C(/C=C/[SiH3])CC | 16.1 ± 0.6
CC/C(C)=C/C(C)[SiH3] -> CC[SiH2]/C=C(\C)CC | -8.4 ± 0.6
C=C1CC(C(=C)O)ON1 -> C=C1O[C@@]2(C)C[C@@H]1ON2 | -8.5 ± 0.6